Isomers by computed energy, kJ/mol (gas phase, electronic energies; best shapes found; from a machine-learned potential)

OCc1cccnc1  0
O/C=C1\C=CCN=C1  89 ± 2
C1=CC2(C=NC1)CO2  172 ± 2
C1=CC2(CN=C1)CO2  172 ± 2
C1=CN=CC2(C1)CO2  176 ± 2
C1=NC=C2COC2C1  208 ± 2
OCC1C=C=CN=C1  318 ± 2

FC(F)(F)c1ncccc1C1CC1  0
C=C/C=C1/C=CC=NC1C(F)(F)F  66 ± 4
FC(F)(F)C1=NC2C=CC1=CCC2  187 ± 4

C[C@H](O)C[C@@]1(C)CO1  0
C[C@H]1COO[C@@H](C)C1  143 ± 1
C=C(C)CC(C)OO  207 ± 1